Calculated reactions, lowest barriers found (gas phase, electronic energies; relative to the pair in contact; products in contact; closed-shell steps only; ±0.7 kcal/mol)

Reactions of O=C1C=C(Br)C(=O)O1.[BH4-]

| product | barrier (kcal/mol) | reaction energy (kcal/mol) |
|---|---|---|
| B.O=C1CC(Br)=C([O-])O1 | 6.4 | -2.5 |
| [BH3-][C@@H]1C(=O)OC(=O)[C@H]1Br | 7.6 | -48.1 |
| BC1CC(=O)OC1=O.[Br-] | 7.6 | -58.0 |
| B.O=C/C=C(/Br)C(=O)[O-] | 32.1 | 13.3 |

---

Reactions of O=C1C=C(O)C(=O)O1.[Cl-]

| product | barrier (kcal/mol) | reaction energy (kcal/mol) |
|---|---|---|
| O=C([O-])/C=C(/O)C(=O)Cl | 41.0 | 36.5 |
| O=C(Cl)/C=C(/O)C(=O)[O-] | 43.4 | 22.0 |
| O=C=CC(=O)OC=O.[Cl-] | 49.6 | 31.6 |

---

Reactions of O=C1C=C(CCl)C(=O)O1.[Cl-]

| product | barrier (kcal/mol) | reaction energy (kcal/mol) |
|---|---|---|
| Cl.O=C1OC([O-])=C/C1=C\Cl | 13.4 | 13.0 |
| C=C=CC(=O)OC(=O)Cl.[Cl-] | 68.2 | 42.8 |

---

Reactions of COC(=O)C1=CC(=O)OC1=O.C[C+](C)C

| product | barrier (kcal/mol) | reaction energy (kcal/mol) |
|---|---|---|
| COC(C)(C)/C(=[O+]/C)C1=CC(=O)OC1=O | 121.3 | 23.7 |

---

Reactions of F.[C-]#Cc1ccc(F)cc1

| product | barrier (kcal/mol) | reaction energy (kcal/mol) |
|---|---|---|
| C#Cc1ccc(F)cc1.[F-] | 18.9 | 10.1 |
| F/C=[C-]\c1ccc(F)cc1 | 23.4 | 15.3 |

---

Reactions of O=C1C=C(C2CO2)C(=O)O1.[BH4-]

| product | barrier (kcal/mol) | reaction energy (kcal/mol) |
|---|---|---|
| B.O=C1CC(C2CO2)=C([O-])O1 | 10.8 | 2.8 |
| B.CC([O-])C1=CC(=O)OC1=O | 21.2 | -3.8 |

---

Reactions of O=C1C=C(C(F)F)C(=O)O1.[Cl-]

| product | barrier (kcal/mol) | reaction energy (kcal/mol) |
|---|---|---|
| O=C1OC([O-])=C(C(F)F)C1Cl | 7.5 | 6.9 |
| O=C1OC([O-])=C[C@@]1(F)[C@@H](F)Cl | 72.5 | 20.4 |

---

Reactions of COC1=CC(=O)OC1=O.[Cl-]

| product | barrier (kcal/mol) | reaction energy (kcal/mol) |
|---|---|---|
| CCl.O=C1C=C([O-])C(=O)O1 | 18.1 | -1.4 |
| CO/C(=C/C(=O)Cl)C(=O)[O-] | 35.0 | 20.1 |